Computed reactions, easiest found (electronic energies, gas phase; relative to separate molecules; products apart, ions in contact; closed-shell steps only; from a machine-learned potential)

C=NCC(N)(F)NCC
1. C=NCC(=N)NCC.F; activation energy 20.4 ± 0.6 kcal/mol; ΔE 7.8 ± 0.6 kcal/mol  (loss of hydrogen fluoride)
2. C=NCC(=N)[NH2+]CC.[F-]; activation energy 51.8 ± 0.7 kcal/mol; ΔE 37.0 ± 0.6 kcal/mol  (loss of fluoride)
3. C=NC/C(N)=N\CC.F; activation energy 54.1 ± 0.6 kcal/mol; ΔE 10.8 ± 0.6 kcal/mol  (loss of hydrogen fluoride)
4. C=NC.CC/N=C(\N)F; activation energy 62.1 ± 0.6 kcal/mol; ΔE 16.7 ± 0.6 kcal/mol
5. C=NC.CCNC(=N)F; activation energy 63.6 ± 0.6 kcal/mol; ΔE 13.2 ± 0.6 kcal/mol
6. C=N/C=C(\N)F.CCN; activation energy 65.6 ± 0.6 kcal/mol; ΔE 22.9 ± 0.6 kcal/mol
[BH3-]/[N+](C)=C\S(C)(=O)=O
1. C[NH+]1[BH2-]OS(C)(=O)=C1; activation energy 41.8 ± 0.6 kcal/mol; ΔE -9.4 ± 0.6 kcal/mol
2. C[NH+]1[BH2-]C1S(C)(=O)=O; activation energy 42.8 ± 0.6 kcal/mol; ΔE -22.2 ± 0.6 kcal/mol
C[C@H](O)[C@]1(C)CCN=C1Cl
1. CC1=C(Cl)NCC1.CC=O; activation energy 44.1 ± 0.7 kcal/mol; ΔE 22.4 ± 0.7 kcal/mol  (loss of acetaldehyde)
2. C[C@@H]1OC2=NCC[C@]21C.Cl; activation energy 61.5 ± 0.7 kcal/mol; ΔE 35.9 ± 0.7 kcal/mol  (loss of hydrogen chloride)
3. C=CO.CC1=C(Cl)NCC1; activation energy 62.3 ± 0.7 kcal/mol; ΔE 31.7 ± 0.7 kcal/mol
4. C[C@@H]1O[C@@]2(Cl)NCC[C@@]12C; activation energy 66.0 ± 0.7 kcal/mol; ΔE 6.1 ± 0.7 kcal/mol
5. CC1=C(Cl)N=CC1.CCO; activation energy 73.8 ± 2.1 kcal/mol; ΔE 25.1 ± 0.7 kcal/mol  (loss of ethanol)
6. CC1CCN=C1Cl.CC=O; activation energy 91.5 ± 0.7 kcal/mol; ΔE 15.0 ± 0.7 kcal/mol  (loss of acetaldehyde)
C#C/C(C)=N\O.O=COC1CN1
1. C#CC(=C)N(O)[C@H](O)O[C@@H]1CN1; activation energy 43.0 ± 0.8 kcal/mol; ΔE 10.0 ± 0.8 kcal/mol  (addition)
2. CC1=C=C[C@H](O[C@@H]2CN2)ON1O; activation energy 64.8 ± 0.8 kcal/mol; ΔE 52.4 ± 0.8 kcal/mol  ([4+2] cycloaddition)
CC1(C(=O)O)OCCC1=O
1. CC1=C(O)CCO1.O=C=O; activation energy 28.9 ± 0.4 kcal/mol; ΔE 5.7 ± 0.4 kcal/mol  (loss of carbon dioxide)
2. CC(OCC=C=O)=C(O)O; activation energy 58.9 ± 0.4 kcal/mol; ΔE 45.4 ± 0.4 kcal/mol
3. C=C(C(=O)O)C(=O)CCO; activation energy 73.1 ± 0.4 kcal/mol; ΔE 11.1 ± 0.4 kcal/mol
4. C=CC(=O)C(C)(O)C(=O)O; activation energy 74.0 ± 0.4 kcal/mol; ΔE 7.2 ± 0.4 kcal/mol
5. CCOC1(C)C(=O)OC1=O; activation energy 74.8 ± 0.4 kcal/mol; ΔE 14.5 ± 0.4 kcal/mol
6. CC1(C(=O)O)OCC=C1O; activation energy 78.2 ± 0.4 kcal/mol; ΔE 11.1 ± 0.4 kcal/mol  ([1,3] hydrogen shift)
7. C=C(OCCC=O)C(=O)O; activation energy 81.2 ± 0.5 kcal/mol; ΔE 22.7 ± 0.4 kcal/mol
CC/C(=C/SN)C(C)(C)C
1. CCC([C]SN)C(C)(C)C; activation energy 62.7 ± 0.7 kcal/mol; ΔE 34.5 ± 0.7 kcal/mol  ([1,2] hydrogen shift)
2. CCC(C=S=N)C(C)(C)C; activation energy 80.2 ± 0.7 kcal/mol; ΔE 16.1 ± 0.7 kcal/mol  ([1,4] hydrogen shift)
CC(=O)C(F)CC=O
1. C[C@]1(O)OC=C[C@H]1F; activation energy 44.3 ± 0.6 kcal/mol; ΔE 2.2 ± 0.6 kcal/mol
2. C=C1O[C@H](O)C[C@H]1F; activation energy 51.0 ± 0.6 kcal/mol; ΔE 5.8 ± 0.6 kcal/mol
3. CC(=O)/C=C/C=O.F; activation energy 60.8 ± 0.6 kcal/mol; ΔE 10.3 ± 0.6 kcal/mol  (loss of hydrogen fluoride)
4. CC(=O)C(F)/C=C/O; activation energy 69.4 ± 0.6 kcal/mol; ΔE 9.5 ± 0.6 kcal/mol  ([1,3] hydrogen shift)
5. C=C(O)C(F)CC=O; activation energy 71.4 ± 0.6 kcal/mol; ΔE 11.6 ± 0.6 kcal/mol  ([1,3] hydrogen shift)
6. C/C(O)=C(\F)CC=O; activation energy 74.4 ± 0.6 kcal/mol; ΔE 11.6 ± 0.6 kcal/mol  ([1,3] hydrogen shift)
7. O=C1C[C@H](O)C[C@H]1F; activation energy 85.7 ± 0.6 kcal/mol; ΔE -2.7 ± 0.6 kcal/mol
C=CN(C)C(C)(F)Br
1. C/N=C(/C)F.C=CBr; activation energy 55.5 ± 0.6 kcal/mol; ΔE 17.7 ± 0.6 kcal/mol
2. C=CN(C)C(F)CBr; activation energy 61.9 ± 0.6 kcal/mol; ΔE 4.5 ± 0.6 kcal/mol
3. C=C(F)N(C)C(C)Br; activation energy 62.6 ± 0.6 kcal/mol; ΔE 0.5 ± 0.6 kcal/mol
4. C=C/N=C(/C)F.CBr; activation energy 71.9 ± 0.7 kcal/mol; ΔE 10.6 ± 0.6 kcal/mol  (loss of bromomethane)
5. C=C.C=NC(C)(F)Br; activation energy 102.0 ± 2.1 kcal/mol; ΔE 24.0 ± 0.6 kcal/mol  (loss of ethylene)